Partners for CC(C)C1C=CCC1: lowest computed barriers found (gas phase, no zero-point energy; relative to separate molecules; closed-shell steps only; ±0.7 kcal/mol)

phosphaethene: CC(C)C1=CC(CP)CC1, barrier 21 kcal/mol, ΔE -28 kcal/mol
hydrogen chloride: CC(C)[C@H]1CCC[C@H]1Cl, barrier 32 kcal/mol, ΔE -19 kcal/mol
hydrazine: CC(C)[C@H]1CCC[C@@H]1NN, barrier 52 kcal/mol, ΔE -19 kcal/mol
hydroxylamine: CC(C)[C@H]1CC[C@@H](NO)C1, barrier 53 kcal/mol, ΔE -20 kcal/mol
ammonia: CC(C)[C@H]1CC[C@@H](N)C1, barrier 56 kcal/mol, ΔE -14 kcal/mol
ethanol: CC(C)[C@H]1CC[C@H]([C@H](C)O)C1, barrier 88 kcal/mol, ΔE -24 kcal/mol